Isomers, calculated energies in eV (electronic energies, gas phase; best shapes found; ±0.02 eV)

| isomer | energy |
|---|---|
| CC1=C[PH](=S)C(O)C1 | 0.00 |
| CC1=CPSC(O)C1 | 0.46 |
| CC(C)=CPSC=O | 0.71 |
| C/C(=C/P=S)CCO | 0.78 |
| C/C(=C/PS)CC=O | 0.91 |
| CC(=C/PS)/C=C/O | 1.05 |
| C/C(=C/PO)CC=S | 1.13 |

---

| isomer | energy |
|---|---|
| O=N/C(F)=C1/C=CC1O | 0.00 |
| O/N=C(/F)C1=C(O)C=C1 | 0.19 |
| O=NC(F)=C=C/C=C\O | 0.20 |
| O=NC(F)=C=C/C=C/O | 0.31 |

---

| isomer | energy |
|---|---|
| C[NH+]([O-])CC=N | 0.00 |
| C/C=N/ONC | 0.36 |
| C=CNONC | 0.96 |

---

| isomer | energy |
|---|---|
| C[C@]1(O)C[C@H]2S[C@H]2C1 | 0.00 |
| C[C@]1(O)C=C[C@@H](S)C1 | 0.29 |
| CC(=O)/C=C\C(C)S | 0.43 |
| C=CC(S)CC(C)=O | 0.52 |
| C[C@@]12C[C@H](S)C[C@@H]1O2 | 0.82 |

---

| isomer | energy |
|---|---|
| N[C@H]1CSC[C@H]1CO | 0.00 |
| N[C@@H]1C[C@@H](CS)CO1 | 0.16 |
| N[C@H]1COC[C@@H]1CS | 0.42 |
| C=C(N)C(CO)CS | 0.58 |
| N=CCOCCCS | 0.98 |
| COCC(C=N)CS | 1.01 |

---

| isomer | energy |
|---|---|
| CC/C(C)=C(\C=O)CN | 0.00 |
| CC1(C(=O)CCN)CC1 | 0.03 |
| CC1(C(C=O)CN)CC1 | 0.45 |
| CC1(/C(=C/O)CN)CC1 | 0.55 |